Calculated reactions, lowest barriers found (gas phase, electronic energies; products apart; closed-shell steps only)

{
 "reactant": "N[C@@]1(F)[C@H](F)[C@H]1S",
 "reactions_kcal_mol": [
  {
   "product": "N=C(F)C(F)[CH-][SH2+]",
   "barrier": 48,
   "reaction_energy": 38,
   "error": 1
  },
  {
   "product": "N/C(=C/F)C(F)S",
   "barrier": 53,
   "reaction_energy": -9,
   "error": 2
  },
  {
   "product": "F.NC1=C(S)C1F",
   "barrier": 61,
   "reaction_energy": 21,
   "error": 1,
   "type": "loss of hydrogen fluoride"
  },
  {
   "product": "F.N=C1[C@H](F)[C@H]1S",
   "barrier": 62,
   "reaction_energy": 25,
   "error": 1,
   "type": "loss of hydrogen fluoride"
  },
  {
   "product": "F.NC1(F)C=C1S",
   "barrier": 74,
   "reaction_energy": 22,
   "error": 1,
   "type": "loss of hydrogen fluoride"
  },
  {
   "product": "N[C@]1(S)[C@H](F)[C@@H]1F",
   "barrier": 85,
   "reaction_energy": 8,
   "error": 1
  }
 ]
}


{
 "reactant": "CN=C=CN(C)C(C)=O",
 "reactions_kcal_mol": [
  {
   "product": "C=C([O-])/[N+](C)=C\\C=N/C",
   "barrier": 48,
   "reaction_energy": 32,
   "error": 1,
   "type": "[1,5] hydrogen shift"
  },
  {
   "product": "C=C([O-])/[N+](C)=C/C=N/C",
   "barrier": 75,
   "reaction_energy": 29,
   "error": 2,
   "type": "[1,5] hydrogen shift"
  },
  {
   "product": "CC(=O)N1C[C]N(C)C1",
   "barrier": 77,
   "reaction_energy": 4,
   "error": 1
  }
 ]
}


{
 "reactant": "CCP1CCC1C",
 "reactions_kcal_mol": [
  {
   "product": "C/C=C/CPCC",
   "barrier": 62,
   "reaction_energy": 5,
   "error": 1
  }
 ]
}